Calculated start, saddle point and product (electronic energies, gas phase; from a machine-learned potential, ±0.06 eV)

CC1(C)CNNC(N=O)O1 → CC1(C)CNN=CO1.N=O

Start (Å)
C -0.781 2.067 -0.589
C -0.284 0.773 0.017
C 0.034 0.952 1.494
C -1.291 -0.348 -0.207
N -0.659 -1.618 0.134
N 0.372 -1.826 -0.887
C 1.380 -0.831 -0.660
N 2.154 -1.023 0.662
O 2.310 -2.188 0.918
O 0.915 0.464 -0.731
H -1.712 2.373 -0.111
H -0.953 1.943 -1.656
H -0.042 2.853 -0.443
H -0.838 1.364 2.003
H 0.868 1.641 1.609
H 0.290 0.007 1.968
H -1.621 -0.331 -1.252
H -2.150 -0.204 0.450
H -1.332 -2.355 -0.037
H 0.809 -2.713 -0.649
H 2.161 -0.937 -1.415

Saddle point (Å), 1.79 eV above the start
C -0.782 2.177 -0.577
C -0.346 0.830 -0.046
C 0.018 0.898 1.427
C -1.383 -0.238 -0.345
N -0.863 -1.524 0.086
N 0.359 -1.857 -0.578
C 1.163 -0.812 -0.867
N 2.174 -1.852 0.864
O 3.204 -2.431 0.792
O 0.832 0.488 -0.810
H -1.660 2.526 -0.035
H -1.022 2.112 -1.637
H 0.019 2.902 -0.446
H -0.844 1.231 2.004
H 0.831 1.609 1.567
H 0.331 -0.074 1.798
H -1.603 -0.207 -1.419
H -2.299 -0.043 0.211
H -1.504 -2.264 -0.168
H 0.980 -2.406 0.287
H 2.023 -1.002 -1.487

Product (Å), 0.09 eV from the start
C -0.803 2.241 -0.710
C -0.334 0.902 -0.187
C 0.080 0.975 1.271
C -1.378 -0.178 -0.430
N -0.792 -1.459 -0.077
N 0.365 -1.747 -0.811
C 1.067 -0.746 -1.174
N 1.929 -2.313 1.786
O 2.997 -2.877 1.676
O 0.833 0.567 -0.978
H -1.679 2.576 -0.153
H -1.059 2.172 -1.765
H -0.015 2.982 -0.592
H -0.778 1.256 1.884
H 0.859 1.723 1.396
H 0.451 0.014 1.618
H -1.678 -0.140 -1.485
H -2.251 -0.002 0.197
H -1.430 -2.226 -0.226
H 1.263 -2.728 1.094
H 1.983 -0.926 -1.715

Changing bonds at start, saddle and product (Å; atoms numbered as listed): N6-H20 1.02, 1.20, 2.32; C7-N8 1.54, 2.26, 3.46; N8-H20 2.53, 1.44, 1.05